Calculated reactions, lowest barriers found (gas phase, no zero-point energy; reactants and products apart; closed-shell steps only; machine-learned potential)

{
 "reactant": "C1CC2=NC(C1)CO2",
 "reactions_kcal_mol": [
  {
   "product": "O=C1CCCC2CN12",
   "reaction_energy": -27.1,
   "barrier": 36.1,
   "error": 0.6,
   "type": "[1,3] shift of a group"
  },
  {
   "product": "C=C.C=C1N=CCO1",
   "reaction_energy": 5.5,
   "barrier": 37.1,
   "error": 0.6,
   "type": "retro-[4+2] cycloaddition"
  },
  {
   "product": "N=C1CCC=CCO1",
   "reaction_energy": -25.5,
   "barrier": 45.5,
   "error": 0.6
  },
  {
   "product": "C1=C2NC(CC1)CO2",
   "reaction_energy": 10.7,
   "barrier": 60.8,
   "error": 0.6,
   "type": "[1,3] hydrogen shift"
  }
 ]
}
{
 "reactant": "COC(=O)C1(C)CC1",
 "reactions_kcal_mol": [
  {
   "product": "COC1=C(C)CCO1",
   "reaction_energy": 15.9,
   "barrier": 64.1,
   "error": 2.0,
   "type": "[1,3] shift of a group"
  },
  {
   "product": "COCCC(C)=C=O",
   "reaction_energy": 23.6,
   "barrier": 74.3,
   "error": 2.0
  }
 ]
}
{
 "reactant": "CC(C)(P)C(F)=C=O",
 "reactions_kcal_mol": [
  {
   "product": "CC1(C)PC1(F)C=O",
   "reaction_energy": -16.2,
   "barrier": 27.3,
   "error": 0.7
  },
  {
   "product": "CC(C)=C(F)C(=O)P",
   "reaction_energy": -18.8,
   "barrier": 45.7,
   "error": 0.6,
   "type": "[1,3] shift of a group"
  },
  {
   "product": "C[C@]1(P)C[C@@]1(F)C=O",
   "reaction_energy": -5.0,
   "barrier": 52.2,
   "error": 0.7
  },
  {
   "product": "CC(=O)/C(F)=C(\\C)P",
   "reaction_energy": -21.4,
   "barrier": 71.7,
   "error": 0.6,
   "type": "[1,3] shift of a group"
  },
  {
   "product": "CC1(P)CC(O)=C1F",
   "reaction_energy": -0.9,
   "barrier": 78.9,
   "error": 0.7
  }
 ]
}
{
 "reactant": "C=CCC(C)(CN(C)C)SC",
 "reactions_kcal_mol": [
  {
   "product": "C=C(CN(C)C)SC.C=CC",
   "reaction_energy": 22.1,
   "barrier": 61.2,
   "error": 0.8,
   "type": "loss of propene"
  },
  {
   "product": "CSC1(CN(C)C)CCCC1",
   "reaction_energy": -16.0,
   "barrier": 105.1,
   "error": 0.8
  }
 ]
}
{
 "reactant": "N/C=C/C(=S)CO",
 "reactions_kcal_mol": [
  {
   "product": "N/C=C/C1(S)CO1",
   "reaction_energy": 23.0,
   "barrier": 51.5,
   "error": 0.5
  },
  {
   "product": "N/C=C/C(S)=C\\O",
   "reaction_energy": 6.0,
   "barrier": 57.2,
   "error": 0.5,
   "type": "[1,3] hydrogen shift"
  },
  {
   "product": "NC1CC(=S)CO1",
   "reaction_energy": -2.4,
   "barrier": 58.8,
   "error": 0.5
  },
  {
   "product": "N=CCC(=S)CO",
   "reaction_energy": 7.9,
   "barrier": 59.4,
   "error": 0.5,
   "type": "[1,3] hydrogen shift"
  },
  {
   "product": "NC=C=C(S)CO",
   "reaction_energy": 26.9,
   "barrier": 65.1,
   "error": 0.5,
   "type": "[1,3] hydrogen shift"
  },
  {
   "product": "C=O.NCC=C=S",
   "reaction_energy": 38.2,
   "barrier": 72.0,
   "error": 0.5,
   "type": "loss of formaldehyde"
  },
  {
   "product": "C=O.N/C=C/C=S",
   "reaction_energy": 22.9,
   "barrier": 97.0,
   "error": 0.5,
   "type": "loss of formaldehyde"
  }
 ]
}
{
 "reactant": "[C-]#[N+]CC=C=O",
 "reactions_kcal_mol": [
  {
   "product": "C=CC(=O)C#N",
   "reaction_energy": -22.1,
   "barrier": 48.6,
   "error": 0.4,
   "type": "[2,3] sigmatropic shift"
  },
  {
   "product": "[C-]#[N+]C=C.[C-]#[O+]",
   "reaction_energy": -1.0,
   "barrier": 76.5,
   "error": 0.4,
   "type": "loss of carbon monoxide"
  },
  {
   "product": "[C-]#[N+]/C=C\\[C]O",
   "reaction_energy": 54.0,
   "barrier": 90.1,
   "error": 0.5,
   "type": "[1,4] hydrogen shift"
  }
 ]
}
{
 "reactant": "CCC(=O)/C(F)=C(/C)N",
 "reactions_kcal_mol": [
  {
   "product": "CC/C(O)=C(\\F)C(C)=N",
   "reaction_energy": 6.0,
   "barrier": 10.5,
   "error": 0.6,
   "type": "[1,5] hydrogen shift"
  },
  {
   "product": "C/C=C(O)/C(F)=C(/C)N",
   "reaction_energy": 15.4,
   "barrier": 71.3,
   "error": 0.6,
   "type": "[1,3] hydrogen shift"
  },
  {
   "product": "CCC(=O)C(F)C(C)=N",
   "reaction_energy": 5.7,
   "barrier": 82.1,
   "error": 0.6
  },
  {
   "product": "C=C(N)/C(F)=C(/O)CC",
   "reaction_energy": 18.3,
   "barrier": 84.4,
   "error": 0.6,
   "type": "[1,5] hydrogen shift"
  },
  {
   "product": "CC.CC(=N)C(F)=C=O",
   "reaction_energy": 42.9,
   "barrier": 87.0,
   "error": 0.6,
   "type": "loss of ethane"
  },
  {
   "product": "C/C(N)=C(\\F)C=O.C=C",
   "reaction_energy": 39.7,
   "barrier": 91.8,
   "error": 0.6,
   "type": "loss of ethylene"
  }
 ]
}
{
 "reactant": "CCC[C@H]1C[C@@H](C)C1=S",
 "reactions_kcal_mol": [
  {
   "product": "CCCC1=C(S)C(C)C1",
   "reaction_energy": 4.6,
   "barrier": 51.5,
   "error": 0.6
  },
  {
   "product": "CCCC1CC(C)=C1S",
   "reaction_energy": 5.8,
   "barrier": 54.7,
   "error": 0.6
  }
 ]
}
{
 "reactant": "CN(C)C[SiH2]O",
 "reactions_kcal_mol": [
  {
   "product": "C[NH+](C)C[SiH-]O",
   "reaction_energy": 42.0,
   "barrier": 54.8,
   "error": 0.4,
   "type": "[1,3] hydrogen shift"
  },
  {
   "product": "CN(C)C[SiH]=O.[H][H]",
   "reaction_energy": 46.9,
   "barrier": 66.9,
   "error": 0.4,
   "type": "loss of hydrogen"
  },
  {
   "product": "C[N+](C)(C)[SiH2][O-]",
   "reaction_energy": 3.2,
   "barrier": 69.8,
   "error": 0.4
  },
  {
   "product": "CN(C)C.O=[SiH2]",
   "reaction_energy": 43.4,
   "barrier": 71.6,
   "error": 0.4
  },
  {
   "product": "CN1C[SiH](O)C1.[H][H]",
   "reaction_energy": 28.5,
   "barrier": 81.8,
   "error": 0.4,
   "type": "loss of hydrogen"
  },
  {
   "product": "CN1C[SiH2]C1.O",
   "reaction_energy": 48.4,
   "barrier": 84.0,
   "error": 0.4,
   "type": "loss of water"
  }
 ]
}
{
 "reactant": "OCC1(Cl)COBO1",
 "reactions_kcal_mol": [
  {
   "product": "OCC1=[O+][BH-](Cl)OC1",
   "reaction_energy": 15.8,
   "barrier": 37.3,
   "error": 0.6
  },
  {
   "product": "Cl.OCC1=COBO1",
   "reaction_energy": 17.2,
   "barrier": 42.6,
   "error": 0.6,
   "type": "loss of hydrogen chloride"
  },
  {
   "product": "OC1(Cl)COBOC1",
   "reaction_energy": -0.7,
   "barrier": 45.7,
   "error": 0.6
  },
  {
   "product": "Cl.O/C=C1/COBO1",
   "reaction_energy": 18.6,
   "barrier": 47.2,
   "error": 0.6,
   "type": "loss of hydrogen chloride"
  },
  {
   "product": "OC1(CCl)COBO1",
   "reaction_energy": -5.3,
   "barrier": 58.3,
   "error": 0.6
  }
 ]
}
{
 "reactant": "C=c1onc(C)c1=C.CB1CSS1",
 "reactions_kcal_mol": [
  {
   "product": "C=C1ON=C(C)C1(C)[S+]1C=[B-](C)S1",
   "reaction_energy": 10.9,
   "barrier": 26.1,
   "error": 0.9,
   "type": "addition"
  },
  {
   "product": "CB1Cc2onc(C)c2CCSS1",
   "reaction_energy": -52.4,
   "barrier": 29.9,
   "error": 0.9
  },
  {
   "product": "Cc1noc(C)c1CCB1CSS1",
   "reaction_energy": -38.0,
   "barrier": 35.3,
   "error": 0.9,
   "type": "addition"
  }
 ]
}
{
 "reactant": "CPC(C)=C=O.O=C=C(O)N=O",
 "reactions_kcal_mol": [
  {
   "product": "CPC1(C)C(=O)O/C(=N\\O)C1=O",
   "reaction_energy": -69.2,
   "barrier": 1.6,
   "error": 0.9
  }
 ]
}